Computed activation energies (gas phase, electronic energies)

reactant: CC(=N)C1=[CH:1][C:2]1(Cl)[F:3]
product: CC(=N)C1=[C:2](Cl)[CH:1]1[F:3]
bonds: broken C2-F3; formed C1-F3
barrier: 50.4 ± 0.6 kcal/mol

reactant: CC(C1=C[C:2]1(F)[Cl:3])=[NH:1]
product: C/C(=C1C=[C:2]\1F)[NH:1][Cl:3]
bonds: broken C2-Cl3; formed N1-Cl3
barrier: 62.7 ± 0.6 kcal/mol

reactant: N=[C:2]([CH3:1])[C:3]1=C[C:4]1(F)Cl
product: N=[C:2]=[C:3]=C[C:4](F)(Cl)[CH3:1]
bonds: broken C1-C2, C3-C4; formed C1-C4
barrier: 93.4 ± 2.1 kcal/mol